Calculated reactions (gas phase, no zero-point energy; relative to the pair in contact; products in contact; closed-shell steps only)

C[N:1]=C=[NH:2].[Br-]>>C[NH:1]C#[N:2].[Br-]
broken N2-H3; formed N1-H3
Ea = 129 ± 2 kJ/mol; energy change -47 ± 1 kJ/mol

N=C=[N:2][CH3:1].[Br-:3]>>[CH3:1][Br:3].[NH-]C#[N:2]
broken C1-N2; formed C1-Br3
Ea = 151 ± 2 kJ/mol; energy change +109 ± 2 kJ/mol

N=C=[N:2][CH2:1]Cc1ccccc1.[Br-:3]>>[NH-]C#[N:2].c1ccc(C[CH2:1][Br:3])cc1
broken C1-N2; formed C1-Br3
Ea = 155 ± 4 kJ/mol; energy change +91 ± 4 kJ/mol

N#Cc1ccc([CH2:1][N:2]=C=N)cc1.[Br-:3]>>N#Cc1ccc([CH2:1][Br:3])cc1.[NH-]C#[N:2]
broken C1-N2; formed C1-Br3
Ea = 133 ± 4 kJ/mol; energy change +86 ± 4 kJ/mol

N=C=[N:2][CH2:1]CCO.[Cl-:3]>>OCC[CH2:1][Cl:3].[NH-]C#[N:2]
broken C1-N2; formed C1-Cl3
Ea = 298 ± 2 kJ/mol; energy change +70 ± 2 kJ/mol

N#CC[N:1]=C=[NH:2].[Cl-]>>N#CC[NH:1]C#[N:2].[Cl-]
broken N2-H3; formed N1-H3
Ea = 67 ± 2 kJ/mol; energy change -48 ± 2 kJ/mol

N#CCN=[C:1]=N.[Cl-:2]>>N#CC/N=[C:1](/[NH-])[Cl:2]
formed C1-Cl2
Ea = 81 ± 2 kJ/mol; energy change +75 ± 2 kJ/mol

N#C[CH2:1]N=C=[NH:2].[Cl-]>>N#C/[CH:1]=N/C#[N:2].[Cl-].[H:3][H:4]
broken C1-H3, N2-H4; formed H3-H4
Ea = 212 ± 2 kJ/mol; energy change +133 ± 2 kJ/mol

N#[C:2][CH2:1]N=C=N.[Cl-:3]>>N#[C-:2].N=C=N[CH2:1][Cl:3]
broken C1-C2; formed C1-Cl3
Ea = 228 ± 2 kJ/mol; energy change +174 ± 2 kJ/mol

O=C(C[N:1]=C=[NH:2])[NH2:3].[Cl-:4]>>[ClH:4].[O-]C(C[NH:1]C#[N:2])=[NH:3]
broken N2-H5, N3-H6; formed N1-H6, H5-Cl4
Ea = 106 ± 2 kJ/mol; energy change +93 ± 2 kJ/mol

N=C=[N:2][CH2:1]C(N)=O.[Cl-:3]>>NC(=O)[CH2:1][Cl:3].[NH-]C#[N:2]
broken C1-N2; formed C1-Cl3
Ea = 183 ± 2 kJ/mol; energy change +82 ± 2 kJ/mol

N=C=N[CH2:1][C:2](F)(F)F.[Cl-:3]>>F[C-:2](F)F.N=C=N[CH2:1][Cl:3]
broken C1-C2; formed C1-Cl3
Ea = 320 ± 3 kJ/mol; energy change +286 ± 3 kJ/mol

N=C=[N:2][CH2:1]C(F)(F)F.[Cl-:3]>>FC(F)(F)[CH2:1][Cl:3].[NH-]C#[N:2]
broken C1-N2; formed C1-Cl3
Ea = 321 ± 3 kJ/mol; energy change +92 ± 3 kJ/mol

C[N:1]=C=[NH:2].[Cl-]>>C[NH:1]C#[N:2].[Cl-]
broken N2-H3; formed N1-H3
Ea = 95 ± 2 kJ/mol; energy change -47 ± 1 kJ/mol

N=C=[N:2][CH3:1].[Cl-:3]>>[CH3:1][Cl:3].[NH-]C#[N:2]
broken C1-N2; formed C1-Cl3
Ea = 319 ± 2 kJ/mol; energy change +89 ± 1 kJ/mol

FCC[N:1]=C=[NH:2].[Cl-]>>FCC[NH:1]C#[N:2].[Cl-]
broken N2-H3; formed N1-H3
Ea = 82 ± 2 kJ/mol; energy change -52 ± 2 kJ/mol

N=C=NC[CH2:1][F:2].[Cl-:3]>>N=C=NC[CH2:1][Cl:3].[F-:2]
broken C1-F2; formed C1-Cl3
Ea = 150 ± 2 kJ/mol; energy change +118 ± 2 kJ/mol

N=C=[N:2][CH2:1]CF.[Cl-:3]>>FC[CH2:1][Cl:3].[NH-]C#[N:2]
broken C1-N2; formed C1-Cl3
Ea = 165 ± 2 kJ/mol; energy change +80 ± 2 kJ/mol

N=C=[N:2][CH2:1][CH2:3]F.[Cl-]>>F[CH:3]=[CH2:1].N=C=[NH:2].[Cl-]
broken C1-N2, C3-H4; formed N2-H4
Ea = 266 ± 2 kJ/mol; energy change +55 ± 2 kJ/mol

N=[C:1]=NCC1[CH2:2][O:3]1.[Cl-:4]>>[NH-][C:1]1=NCC([CH2:2][Cl:4])[O:3]1
broken C2-O3; formed C1-O3, C2-Cl4
Ea = 65 ± 2 kJ/mol; energy change -38 ± 2 kJ/mol

N=C=NC[CH:1]1C[O:2]1.[Cl-:3]>>N=C=NC[CH:1](C[O-:2])[Cl:3]
broken C1-O2; formed C1-Cl3
Ea = 92 ± 2 kJ/mol; energy change +62 ± 2 kJ/mol

N=[C:1]=NC[CH:2]1C[O:3]1.[Cl-:4]>>[NH-][C:1]1=NC[CH:2]([Cl:4])C[O:3]1
broken C2-O3; formed C1-O3, C2-Cl4
Ea = 93 ± 2 kJ/mol; energy change -15 ± 2 kJ/mol

N=C=[N:2][CH2:1]C1CO1.[Cl-:3]>>C1OC1[CH2:1][Cl:3].[NH-]C#[N:2]
broken C1-N2; formed C1-Cl3
Ea = 152 ± 2 kJ/mol; energy change +58 ± 2 kJ/mol

C=CC[N:1]=C=[NH:2].[Cl-]>>C=CC[NH:1]C#[N:2].[Cl-]
broken N2-H3; formed N1-H3
Ea = 86 ± 2 kJ/mol; energy change -45 ± 2 kJ/mol

N=C=[N:2][CH2:1]C=[CH2:3].[Cl-:4]>>C(=[CH2:1])[CH2:3][Cl:4].[NH-]C#[N:2]
broken C1-N2; formed C3-Cl4
Ea = 170 ± 2 kJ/mol; energy change +96 ± 2 kJ/mol

N=C=[N:2][CH2:1]c1ccc(Cl)cc1.[Cl-:3]>>Clc1ccc([CH2:1][Cl:3])cc1.[NH-]C#[N:2]
broken C1-N2; formed C1-Cl3
Ea = 136 ± 4 kJ/mol; energy change +70 ± 4 kJ/mol